Isomers, calculated energies in kJ/mol (gas phase, no zero-point energy; best shapes found; ±3 kJ/mol)

CPOCC(F)C(C)=N  0
CP[C@@]1(C)NOC[C@H]1F  153
C=C(PC)C(F)CON  223

C/N=C/NSC(C)N  0
CN[C@@H]1NS[C@@]1(C)N  38
C=C(N)C(NC)NS  48
C/[NH+]=C/C(C)(N)N[S-]  98
CNC(N[S-])C(C)=[NH2+]  107

C/C=N/C(C)(O)OC(=N)CC  0
C=C[C@@]1(N)O[C@](C)(O)N[C@H]1C  1
C/C=C(/N)OC(C)(O)/N=C/C  50

CSC1=NNCCC1N  0
CC/C(N)=C(\N=N)SC  38
C/C=C(N)\C(=N/N)SC  44
C=C(N)/C(=N\NC)SC  68
CCC1(N)NN=C1SC  75
CS/C(=N/N)C1(N)CC1  89
C=[S+]/C([N-]N)=C(\N)CC  233